Isomers, calculated energies in kcal/mol (gas phase, no zero-point energy; best shapes found; machine-learned potential, ±0.7 kcal/mol)

isomer,energy
O=CC(=C=C=S)C(=O)S,0.0
O=C=C(C#CSS)C=O,1.1
O=C=C(C=O)C=C=S=S,7.8
O=C=C(C=O)C1=CS1=S,17.7

---

isomer,energy
CCCC(=S)C(CC)CC,0.0
CCCC(S)=C(CC)CC,2.3
C=CCC(S)C(CC)CC,8.9

---

isomer,energy
C[C@H]1CSC(=O)O[C@@]1(C)C=O,0.0
CC(=C=O)C(C)CSC(=O)O,4.7
C=C(C=O)C(C)CSC(=O)O,5.0
C[C@@H](C=S)[C@](C)(C=O)OC=O,21.4
CC1[CH-][S+]2C(=O)OC1(C)C2O,47.8

---

isomer,energy
Fc1cnc(Cl)[nH]1,0.0
FC1=NC(Cl)N=C1,9.2
FC1C=NC(Cl)=N1,14.0